Calculated barriers (electronic energies, gas phase; relative to separate molecules; closed-shell steps only)

# CP1CNCC1=C=C=N
* C=PCNCC#CC=N, barrier 47.6 ± 0.6 kcal/mol
* CP1CNC/C1=C\C#N, barrier 71.1 ± 0.6 kcal/mol
* CP1CN2CC21C#CN, barrier 73.9 ± 0.6 kcal/mol
* CP1CN2CC21C=C=N, barrier 78.7 ± 0.7 kcal/mol


# CC(C)=C(C)SC#CO
* CC1(C)[C@@]2(C)S[C][C@@]12O, barrier 47.4 ± 0.6 kcal/mol


# C[C@]1(S)CCN=C[C@@H]1F
* C[C@@]12CCN[C@@H](S1)[C@@H]2F, barrier 48.6 ± 0.7 kcal/mol
* CC1(S)C=CN=CC1.F, barrier 68.6 ± 0.7 kcal/mol  (loss of hydrogen fluoride)
* CC1=CCN=CC1F.S, barrier 69.5 ± 0.7 kcal/mol  (loss of hydrogen sulfide)
* C=C1CCN=CC1F.S, barrier 69.8 ± 0.7 kcal/mol  (loss of hydrogen sulfide)


# C[C@]12C=C[C@H](CC1)CO2
* C=O.CC1=CC=CCC1, barrier 41.7 ± 0.4 kcal/mol  (retro-[4+2] cycloaddition)
* CC1=CCC(C=O)CC1, barrier 61.1 ± 0.4 kcal/mol
* C=C1C=CC(CO)CC1, barrier 65.7 ± 0.4 kcal/mol
* C=CC1CC=C(C)OC1, barrier 78.5 ± 0.4 kcal/mol
* C=CC1(C)CC=CCO1, barrier 84.6 ± 0.4 kcal/mol


# N#CCSC=O.NNC(=O)Cl
* N#CCS.O=CNNC(=O)Cl, barrier 24.3 ± 0.8 kcal/mol
* N#CCSC(O)NNC(=O)Cl, barrier 37.7 ± 0.8 kcal/mol  (addition)
* N=C(CSC=O)O/C(Cl)=N\N, barrier 41.4 ± 0.8 kcal/mol  (addition)
* N=C(CSC=O)N(N)C(=O)Cl, barrier 59.4 ± 0.8 kcal/mol  (addition)


# OOC1=NN=C=C2NC2(Cl)C1
* N#C[C@]12N=C(OO)C[C@@]1(Cl)N2, barrier 14.7 ± 2.1 kcal/mol  ([1,3] shift of a group)
* O=C1CC2(Cl)NC2=C=[N+]=N1.[OH-], barrier 30.6 ± 2.1 kcal/mol  (dissociation)
* Cl.OOC1=NN=C=C2N=C2C1, barrier 62.9 ± 0.8 kcal/mol  (loss of hydrogen chloride)


# C=C1NC(C)C=CN1C
* CC1=NC(C)C=CN1C, barrier 50.6 ± 0.6 kcal/mol  ([1,3] hydrogen shift)
* C=C1[N-]C(C)CC=[N+]1C, barrier 64.6 ± 0.6 kcal/mol  (hydrogen shift)
* C=C=NC(C)/C=C\NC, barrier 72.1 ± 0.6 kcal/mol
* CC1=C[CH-][N+](C)=C(C)N1, barrier 80.1 ± 0.6 kcal/mol  ([1,4] hydrogen shift)


# F/C(Cl)=N\N=C1\CCNS1
* F[C@]1(Cl)N=N[C@]12CCNS2, barrier 57.5 ± 0.7 kcal/mol  (ring closure (ring of 4))
* F/C(Cl)=N\NC1=CCNS1, barrier 76.6 ± 0.7 kcal/mol  ([1,3] hydrogen shift)
* F/C(Cl)=N\[N-]C1=CCN[SH+]1, barrier 82.0 ± 0.7 kcal/mol  (hydrogen shift)